Calculated reactions, lowest barriers found (electronic energies, gas phase; products apart; closed-shell steps only; machine-learned potential, ±0.6 kcal/mol)

From C[C@H](F)[C@@](C)(O)NN

| product | reaction energy (kcal/mol) | barrier (kcal/mol) |
|---|---|---|
| CC(=O)C(C)F.NN | 16 | 42 |
| C/C(=[NH+]\[NH-])C(C)F.O | 29 | 48 |
| C/C(=N\N)C(C)F.O | 7 | 54 |
| C=CC(C)(O)NN.F | 19 | 64 |